Loss of acetaldehyde, calculated (gas phase, no zero-point energy; products apart; closed-shell steps only; from a machine-learned potential, ±0.5 kcal/mol)

reaction energy in kcal/mol
C=NC(C)O → C=N.CC=O: 15
BN(C)CC(C)O → BN(C)C.CC=O: 15
C=C(COCC)NC → C=C(C)NC.CC=O: 3
CC(C)[C@@H](F)O[C@H](C)O → CC(C)C(O)F.CC=O: 14
CCOC(C=O)(CC)CN → CC/C(=C\O)CN.CC=O: 13
C=COCC(O)CC → C=C(O)CC.CC=O: 2